Lowest calculated barriers found (gas phase, electronic energies; reactants and products apart; closed-shell steps only)

# P[C@@]12C[C@@]1(Cl)C2
  C=C(P)C(=C)Cl   activation energy 40.3 ± 0.5 kcal/mol, reaction energy -25.5 ± 0.4 kcal/mol
  Cl[C@@]12C[C@@H](C1)P2   activation energy 56.5 ± 0.4 kcal/mol, reaction energy -13.2 ± 0.4 kcal/mol
  C=C1CC1(P)Cl   activation energy 59.5 ± 2.0 kcal/mol, reaction energy -5.3 ± 0.4 kcal/mol
  PC1=C(CCl)C1   activation energy 59.8 ± 2.0 kcal/mol, reaction energy 3.2 ± 0.4 kcal/mol
  CC1(Cl)CC1=P   activation energy 69.9 ± 0.4 kcal/mol, reaction energy -11.8 ± 0.4 kcal/mol

# C=CO/C(=N\N)OC
  CO[C@]1(N=N)O[C@H]1C   activation energy 49.1 ± 0.6 kcal/mol, reaction energy 14.3 ± 0.6 kcal/mol
  C=COC(=O)N(C)N   activation energy 56.4 ± 0.6 kcal/mol, reaction energy -25.4 ± 0.6 kcal/mol  ([1,3] shift of a group)
  C=C[NH2+]/N=C(\[O-])OC   activation energy 61.0 ± 2.1 kcal/mol, reaction energy -3.0 ± 0.6 kcal/mol  ([1,4] shift of a group)
  CO/C(CC=O)=N/N   activation energy 61.4 ± 0.6 kcal/mol, reaction energy -14.9 ± 0.6 kcal/mol  ([1,3] shift of a group)

# CNC=S.CNC[SiH2]C
  CN[C@H](S)[C@@H](NC)[SiH2]C   activation energy 68.0 ± 0.6 kcal/mol, reaction energy -5.3 ± 0.6 kcal/mol  (addition)
  CNC(S)CNC[SiH2]C   activation energy 70.1 ± 0.7 kcal/mol, reaction energy -5.6 ± 0.6 kcal/mol  (addition)
  C[NH2+]C([S-])CNC[SiH2]C   activation energy 81.0 ± 0.6 kcal/mol, reaction energy 7.1 ± 0.6 kcal/mol  (addition)

# CC(C)CC1(O)CCO1
  CC(C)CC(=O)CCO   activation energy 38.0 ± 0.4 kcal/mol, reaction energy -16.2 ± 0.4 kcal/mol
  C=C(O)CC(C)C.C=O   activation energy 52.1 ± 0.4 kcal/mol, reaction energy 15.6 ± 0.4 kcal/mol  (retro-[2+2] cycloaddition)
  C=C.CC(C)CC(=O)O   activation energy 54.0 ± 0.4 kcal/mol, reaction energy -9.2 ± 0.4 kcal/mol  (retro-[2+2] cycloaddition)
  CC(C)/C=C1/CCO1.O   activation energy 67.9 ± 0.4 kcal/mol, reaction energy 19.2 ± 0.4 kcal/mol  (loss of water)
  CC(C)CC1=CCO1.O   activation energy 69.1 ± 0.4 kcal/mol, reaction energy 23.9 ± 0.4 kcal/mol  (loss of water)
  CC(C)C.O=C1CCO1   activation energy 82.8 ± 0.4 kcal/mol, reaction energy -1.8 ± 0.4 kcal/mol
  CC(C)C/C(O)=C/CO   activation energy 92.7 ± 0.4 kcal/mol, reaction energy -5.1 ± 0.4 kcal/mol

# CC(C(C)(C)N)C(C)(F)F
  C/C(F)=C(/C)C(C)(C)N.F   activation energy 63.5 ± 0.7 kcal/mol, reaction energy 24.0 ± 0.7 kcal/mol  (loss of hydrogen fluoride)
  C/C(F)=C(\C)C(C)(C)N.F   activation energy 65.9 ± 0.7 kcal/mol, reaction energy 22.2 ± 0.7 kcal/mol  (loss of hydrogen fluoride)
  CC(C)=C(C)C(C)(F)F.N   activation energy 70.6 ± 0.7 kcal/mol, reaction energy 15.5 ± 0.7 kcal/mol  (loss of ammonia)
  C=C(C)C(C)C(C)(F)F.N   activation energy 74.7 ± 0.7 kcal/mol, reaction energy 12.8 ± 0.7 kcal/mol  (loss of ammonia)
  CC(C)=N.CCC(C)(F)F   activation energy 97.0 ± 0.7 kcal/mol, reaction energy 11.4 ± 0.7 kcal/mol
  C.C/C(N)=C(\C)C(C)(F)F   activation energy 100.4 ± 0.7 kcal/mol, reaction energy 14.1 ± 0.7 kcal/mol  (loss of methane)

# C=C(C=N)C(C)F
  CC(F)C1=CNC1   activation energy 58.9 ± 0.5 kcal/mol, reaction energy 21.9 ± 0.5 kcal/mol  (ring closure (ring of 4))
  C[C@H](F)[C@]1(C)C=N1   activation energy 74.1 ± 2.1 kcal/mol, reaction energy 24.1 ± 0.5 kcal/mol
  C[C@]1(C=N)C[C@@H]1F   activation energy 76.6 ± 2.1 kcal/mol, reaction energy 12.1 ± 0.5 kcal/mol
  C=CC(C)F.[C-]#[NH+]   activation energy 98.8 ± 0.5 kcal/mol, reaction energy 29.6 ± 0.5 kcal/mol
  C#N.C=CC(C)F   activation energy 107.6 ± 0.5 kcal/mol, reaction energy 14.4 ± 0.5 kcal/mol  (loss of hydrogen cyanide)